Lowest calculated barriers found (electronic energies, gas phase; relative to separate molecules; ±0.8 kcal/mol)

**CSC(=O)CC(C)(C)C.O=CO**
1. CSC(O)(CC(C)(C)C)OC=O; energy change 6.4 kcal/mol; Ea = 17.6 kcal/mol
2. CS/C(=C/C(C)(C)C)OC(O)O; energy change 22.4 kcal/mol; Ea = 45.6 kcal/mol
3. CC(C)(C)CC(=O)SCC(O)O; energy change -1.6 kcal/mol; Ea = 79.3 kcal/mol